Lowest calculated barriers found (gas phase, no zero-point energy; reactants and products apart; closed-shell steps only)

From CCNC(=N)F.NCS/C=C/F
- CCNC(N)(F)NCS/C=C/F: energy change -10.1 ± 0.8 kcal/mol   Ea = 44.2 ± 0.8 kcal/mol
- CC/N=C(/F)NC(CF)SCN: energy change -9.2 ± 0.8 kcal/mol   Ea = 55.3 ± 0.9 kcal/mol
- CCN(C(=N)F)C(F)CSCN: energy change -20.4 ± 0.8 kcal/mol   Ea = 60.7 ± 0.8 kcal/mol
- C[C@H](NC(=N)F)[C@@H](CF)SCN: energy change -24.9 ± 0.8 kcal/mol   Ea = 97.6 ± 0.8 kcal/mol

* * *

From C=N/C=C(/CC)ON
- CCC1C=NCNO1: energy change -16.0 ± 0.6 kcal/mol   Ea = 47.6 ± 0.6 kcal/mol
- CCC1=CNCNO1: energy change -15.5 ± 0.6 kcal/mol   Ea = 50.1 ± 0.6 kcal/mol
- C=NCC1(CC)NO1: energy change -0.8 ± 0.6 kcal/mol   Ea = 78.9 ± 0.6 kcal/mol

* * *

From C=C=C(OC)N(C)C(C)F
- C=C=C(OC)N(C)C=C.F: energy change 16.5 ± 0.7 kcal/mol   Ea = 43.3 ± 0.7 kcal/mol
- C=O.CC#CN(C)C(C)F: energy change 14.5 ± 0.7 kcal/mol   Ea = 53.0 ± 0.7 kcal/mol
- C=C(C)/C(=N/C(C)F)OC: energy change -28.1 ± 0.7 kcal/mol   Ea = 74.6 ± 0.7 kcal/mol
- COC1=C(C)CC(F)N1C: energy change -31.7 ± 0.7 kcal/mol   Ea = 86.5 ± 0.7 kcal/mol

* * *

From OPC1COC1=S
- C=CPO.O=C=S: energy change -15.9 ± 0.5 kcal/mol   Ea = 42.2 ± 0.6 kcal/mol
- O/P=C/COC=S: energy change 0.3 ± 0.5 kcal/mol   Ea = 55.9 ± 2.1 kcal/mol
- OP1[C@H]2CO[C@]21S: energy change 17.4 ± 0.5 kcal/mol   Ea = 57.0 ± 0.5 kcal/mol
- OPOCC=C=S: energy change -1.9 ± 0.5 kcal/mol   Ea = 57.1 ± 0.5 kcal/mol
- O.P=C1COC1=S: energy change 32.5 ± 0.5 kcal/mol   Ea = 58.2 ± 0.5 kcal/mol
- OPC1=C(S)OC1: energy change 18.0 ± 0.5 kcal/mol   Ea = 68.2 ± 0.5 kcal/mol
- OCC1C(=S)P1O: energy change 15.8 ± 0.5 kcal/mol   Ea = 68.4 ± 0.6 kcal/mol

* * *

From C=C=N/C=C/COC
- C=C1N=CC1COC: energy change -0.2 ± 0.6 kcal/mol   Ea = 39.9 ± 0.6 kcal/mol
- C=C=NCC=C.C=O: energy change 12.3 ± 0.6 kcal/mol   Ea = 51.8 ± 0.6 kcal/mol
- C#C/N=C\CCOC: energy change 10.0 ± 0.6 kcal/mol   Ea = 58.5 ± 0.6 kcal/mol
- CO/C=C\C1N=C1C: energy change 3.2 ± 0.6 kcal/mol   Ea = 70.7 ± 0.6 kcal/mol
- C=C=CN=C=C.CO: energy change 29.9 ± 0.6 kcal/mol   Ea = 78.2 ± 0.6 kcal/mol
- C=C1COCCC=N1: energy change -25.6 ± 0.6 kcal/mol   Ea = 83.2 ± 0.6 kcal/mol
- C=C/N=C/C=C/OC: energy change -17.1 ± 0.6 kcal/mol   Ea = 84.8 ± 0.6 kcal/mol
- C=C/N=C/C=C\OC: energy change -14.5 ± 0.6 kcal/mol   Ea = 89.4 ± 0.6 kcal/mol

* * *

From C[C@H]1C(=O)O[C@H]1O
- C/C=C\O.O=C=O: energy change -8.3 ± 0.3 kcal/mol   Ea = 32.5 ± 0.3 kcal/mol
- CC=C=O.O=CO: energy change 17.4 ± 0.3 kcal/mol   Ea = 47.6 ± 0.3 kcal/mol

* * *

From COCC(=N)CCl
- C=C(N)CCl.C=O: energy change 10.1 ± 0.5 kcal/mol   Ea = 54.5 ± 0.5 kcal/mol
- COC/C(N)=C\Cl: energy change 3.2 ± 0.5 kcal/mol   Ea = 63.2 ± 0.5 kcal/mol
- C/N=C(\CO)CCl: energy change -1.7 ± 0.5 kcal/mol   Ea = 90.9 ± 0.5 kcal/mol
- COC.N#CCCl: energy change 13.8 ± 0.5 kcal/mol   Ea = 95.6 ± 0.5 kcal/mol
- CCl.COCC#N: energy change 9.5 ± 0.5 kcal/mol   Ea = 104.6 ± 0.5 kcal/mol

* * *

From FC1=[S+][C-]=CC1Cl
- FC1(Cl)C=C[C]S1: energy change -21.4 ± 0.5 kcal/mol   Ea = 12.5 ± 0.5 kcal/mol
- FC1=C(Cl)C[C]S1: energy change -20.9 ± 0.5 kcal/mol   Ea = 16.1 ± 0.5 kcal/mol
- Fc1ccc(Cl)s1: energy change -76.2 ± 0.5 kcal/mol   Ea = 20.2 ± 2.1 kcal/mol
- C#CS/C(F)=C/Cl: energy change -24.5 ± 0.5 kcal/mol   Ea = 20.4 ± 0.5 kcal/mol